Easiest reactions found, calculated (gas phase, no zero-point energy; products apart; closed-shell steps only; from a machine-learned potential, ±0.7 kcal/mol)

reaction, barrier, reaction energy (kcal/mol)
C=C(CN)C(C)(N)C(C)=S>>C/C(N)=C(\C)S.C=C=CN,57.3,31.2
C=C(CN)C(C)(N)C(C)=S>>CC(=S)[C@]1(C)N[C@]1(C)CN,74.5,7.3